Lowest calculated barriers found (gas phase, no zero-point energy; relative to separate molecules; products apart, ions in contact; closed-shell steps only; machine-learned potential)

CCN1CC1=C=NC

| product | reaction energy (eV) | barrier (eV) |
|---|---|---|
| C=C(C#[N+]C)[N-]CC | 0.22 ± 0.02 | 1.54 ± 0.03 |
| C/C=[N+]1\C[C-]1/C=N\C | 0.66 ± 0.02 | 1.84 ± 0.03 |
| C/C=N/CC=C=NC | -1.31 ± 0.02 | 2.31 ± 0.09 |
| C=NC#CCNCC | -0.51 ± 0.02 | 2.73 ± 0.02 |

CC1=C(Cl)NO1.NCNO

| product | reaction energy (eV) | barrier (eV) |
|---|---|---|
| CC1O[NH+]=C1Cl.NC[N-]O | 1.72 ± 0.09 | 1.89 ± 0.09 |

CC1CC=C(ON)ON1

| product | reaction energy (eV) | barrier (eV) |
|---|---|---|
| C=CC(=O)ON.CC=N | -1.22 ± 0.03 | 0.89 ± 0.03 |
| C/C=C\C=C(ON)ON | 0.68 ± 0.03 | 3.49 ± 0.03 |

ClC1(Cl)CCO1.O=CO

| product | reaction energy (eV) | barrier (eV) |
|---|---|---|
| O=COCCC(O)(Cl)Cl | -1.11 ± 0.03 | 1.85 ± 0.03 |

C#CC(C)NC

| product | reaction energy (eV) | barrier (eV) |
|---|---|---|
| CC1[C-]=C[NH+]1C | 2.28 ± 0.02 | 2.56 ± 0.02 |
| C#C.C/C=N\C | 0.92 ± 0.02 | 2.88 ± 0.02 |
| C#C.C/C=N/C | 0.76 ± 0.02 | 2.90 ± 0.02 |
| C#CC=C.CN | 0.77 ± 0.02 | 3.05 ± 0.02 |
| C=C1C(C)N1C | 0.08 ± 0.02 | 3.78 ± 0.02 |

C/C=C\C(=O)/C(N=O)=C(/C)F

| product | reaction energy (eV) | barrier (eV) |
|---|---|---|
| C=C(F)/C(=N\O)C(=O)/C=C\C | -0.62 ± 0.03 | 0.88 ± 0.03 |
| C/C(F)=C(\N=O)C1=CCCO1 | -0.17 ± 0.03 | 2.99 ± 0.03 |

BrC1=NCNC1.Nc1[nH]ncc1O

| product | reaction energy (eV) | barrier (eV) |
|---|---|---|
| N[C@@]1([C@@]2(Br)CNCN2)NN=CC1=O | -0.47 ± 0.04 | 0.75 ± 0.04 |
| Nc1[nH]ncc1OC1(Br)CNCN1 | -0.69 ± 0.04 | 1.68 ± 0.04 |
| NC1=NN=C[C@@]1(O)N1CNC[C@@H]1Br | -0.05 ± 0.04 | 2.26 ± 0.04 |

CON(CO)C(C)C(=O)S

| product | reaction energy (eV) | barrier (eV) |
|---|---|---|
| CON(CO)C(C)C(O)=S | 0.14 ± 0.03 | 1.51 ± 0.03 |
| CON1COC(=O)C1C.S | 0.02 ± 0.03 | 1.91 ± 0.03 |
| CON1CO[C@@](O)(S)[C@@H]1C | 0.12 ± 0.03 | 1.93 ± 0.03 |
| CC(/N=C/O)C(=O)S.CO | -1.26 ± 0.03 | 2.66 ± 0.09 |
| C/C(=N/CO)C(=O)S.CO | -0.64 ± 0.03 | 3.19 ± 0.03 |

COC1=CC(C)=C2CC2=N1

| product | reaction energy (eV) | barrier (eV) |
|---|---|---|
| COC1=NC2=CC2=C(C)C1 | 0.98 ± 0.03 | 4.09 ± 0.03 |

N#COC(=N)Cl.NC1CNPC1

| product | reaction energy (eV) | barrier (eV) |
|---|---|---|
| N#COP1CC(N)CN1.N=CCl | -1.37 ± 0.04 | 1.61 ± 0.04 |

C=C=C=C(S)ON

| product | reaction energy (eV) | barrier (eV) |
|---|---|---|
| CC#CC(=S)ON | -1.03 ± 0.02 | 1.39 ± 0.02 |
| C=C=CC(=S)ON | -1.07 ± 0.02 | 1.63 ± 0.02 |
| C=C=C=C=S.NO | 0.41 ± 0.02 | 1.65 ± 0.02 |
| C=CC#CS.N=O | 0.77 ± 0.02 | 2.11 ± 0.02 |

C=C1C[C@@H](CC)[C@H]2O[C@@H]2C1

| product | reaction energy (eV) | barrier (eV) |
|---|---|---|
| C=C1C[CH-][O+]=CC(CC)C1 | 0.29 ± 0.02 | 1.10 ± 0.02 |
| C=C1CCC(=O)C(CC)C1 | -2.85 ± 0.02 | 1.14 ± 0.09 |
| C=C1CC(=O)CC(CC)C1 | -2.86 ± 0.02 | 1.18 ± 0.09 |